Computed reactions, easiest found (gas phase, no zero-point energy; relative to separate molecules; products apart, ions in contact; closed-shell steps only)

From COC1=C(N)CSC1O
- CO/C(=C\O)C1(N)CS1: barrier 176 ± 3 kJ/mol, ΔE +72 ± 3 kJ/mol  ([1,3] shift of a group)
- CO/C(C=O)=C(\N)CS: barrier 215 ± 3 kJ/mol, ΔE +20 ± 3 kJ/mol
- CO/C(=C/O)C1(N)CS1: barrier 219 ± 3 kJ/mol, ΔE +74 ± 3 kJ/mol  ([1,3] shift of a group)
- COC1=CSCC1(N)O: barrier 228 ± 3 kJ/mol, ΔE -9 ± 3 kJ/mol  ([1,3] shift of a group)
- COc1cscc1N.O: barrier 258 ± 3 kJ/mol, ΔE -18 ± 3 kJ/mol  (loss of water)

From CC1(C)C(=O)OC1(N)F
- CC(C)=C(N)F.O=C=O: barrier 104 ± 3 kJ/mol, ΔE -12 ± 3 kJ/mol  (retro-[2+2] cycloaddition)
- CC(C)(C(N)=O)C(=O)F: barrier 178 ± 3 kJ/mol, ΔE -71 ± 3 kJ/mol
- CC1(C)C(=N)OC1=O.F: barrier 190 ± 3 kJ/mol, ΔE +58 ± 3 kJ/mol  (loss of hydrogen fluoride)
- CC(C)=C=O.NC(=O)F: barrier 191 ± 3 kJ/mol, ΔE +62 ± 3 kJ/mol  (retro-[2+2] cycloaddition)

From C[n+]1[c-]ccs1.N[C@H](O)[C@@H](O)F
- C[n+]1cccs1.NC(O)C=O.[F-]: barrier 8 ± 4 kJ/mol, ΔE -35 ± 4 kJ/mol  (loss of fluoride)

From C=C(C)C(=O)OCN
- C=C(C)C(=O)O.C=N: barrier 120 ± 2 kJ/mol, ΔE +81 ± 2 kJ/mol
- CC1(C)NCOC1=O: barrier 281 ± 2 kJ/mol, ΔE -36 ± 2 kJ/mol

From CC(C)=C(Br)C1=C(C)C1
- C=C(C)/C(Br)=C1/CC1C: barrier 175 ± 3 kJ/mol, ΔE -40 ± 3 kJ/mol  ([1,5] hydrogen shift)
- C=C1C/C1=C(\Br)C(C)C: barrier 197 ± 3 kJ/mol, ΔE +8 ± 3 kJ/mol  ([1,5] hydrogen shift)
- Br.C=C1CC1=C=C(C)C: barrier 214 ± 3 kJ/mol, ΔE +138 ± 3 kJ/mol  (loss of hydrogen bromide)
- C=CC(=C)C(Br)=C(C)C: barrier 288 ± 3 kJ/mol, ΔE -106 ± 3 kJ/mol
- CC1=CC/1=C(\Br)C(C)C: barrier 382 ± 3 kJ/mol, ΔE +32 ± 3 kJ/mol  ([1,5] hydrogen shift)

From C=C(C#C/C=C/C)NC
- C=C=C=C/C=C/C.C=N: barrier 232 ± 3 kJ/mol, ΔE +127 ± 3 kJ/mol
- C/C=C/C#C/C(C)=N\C: barrier 256 ± 3 kJ/mol, ΔE -20 ± 3 kJ/mol  ([1,3] hydrogen shift)
- C=CC=C=CC(=C)NC: barrier 336 ± 3 kJ/mol, ΔE -3 ± 3 kJ/mol  ([1,5] hydrogen shift)
- CCC=C=C1C=C1NC: barrier 377 ± 3 kJ/mol, ΔE +163 ± 3 kJ/mol

From C=C(Br)SC
- Br.C#CSC: barrier 215 ± 2 kJ/mol, ΔE +137 ± 2 kJ/mol  (loss of hydrogen bromide)
- CCC(=S)Br: barrier 303 ± 8 kJ/mol, ΔE -31 ± 1 kJ/mol  ([1,3] shift of a group)

From C=C(ONC)C(=N)C1CC1
- C=N.CC(=O)C(=N)C1CC1: barrier 117 ± 3 kJ/mol, ΔE -120 ± 3 kJ/mol
- C=C(ONC)C(=N)/C=C/C: barrier 269 ± 9 kJ/mol, ΔE -22 ± 3 kJ/mol
- C=CCC(=N)C(=C)ONC: barrier 269 ± 9 kJ/mol, ΔE -14 ± 3 kJ/mol
- C1CC1.C=C(C#N)ONC: barrier 432 ± 3 kJ/mol, ΔE +59 ± 3 kJ/mol

From O=C=C1[C@H]2C[C@@H]1C2=S
- O=C1S[C@]23[C@@H]4C[C@H]2[C@@]143: barrier 99 ± 2 kJ/mol, ΔE +1 ± 3 kJ/mol
- [O+]#C[C@@H]1[C@H]2[C@H]3[C@@H]1[C@]32[S-]: barrier 273 ± 2 kJ/mol, ΔE +175 ± 9 kJ/mol

From BrCCC1CN1.C=C=C1OC1F
- C=C([C-]1OC1F)[NH+]1CC1CCBr: barrier 123 ± 4 kJ/mol, ΔE +56 ± 4 kJ/mol  (addition)

From C=NCC/C=C\O
- O=CC1CCNC1: barrier 94 ± 2 kJ/mol, ΔE -69 ± 2 kJ/mol
- C=CC(O)CN=C: barrier 150 ± 2 kJ/mol, ΔE +22 ± 2 kJ/mol  ([3,3] sigmatropic shift)
- C=NCCCC=O: barrier 290 ± 2 kJ/mol, ΔE -18 ± 2 kJ/mol  ([1,3] hydrogen shift)
- C=C=CO.C=NC: barrier 299 ± 2 kJ/mol, ΔE +182 ± 2 kJ/mol
- C=CC=O.C=NC: barrier 300 ± 2 kJ/mol, ΔE +79 ± 2 kJ/mol
- O[C@H]1[C@H]2CCN1C2: barrier 321 ± 2 kJ/mol, ΔE +21 ± 2 kJ/mol

From CN1CCCCC1(C)C
- C=C(C)N(C)CCCC: barrier 471 ± 3 kJ/mol, ΔE +66 ± 3 kJ/mol